Easiest calculated reactions found for FCOC(F)(F)F, by partner (electronic energies, gas phase; reactants and products apart; closed-shell steps only; machine-learned potential, ±0.6 kcal/mol)

methylborane: CBF.COC(F)(F)F, barrier 43 kcal/mol, ΔE -53 kcal/mol
hydroxyborane: F[BH2-][OH+]COC(F)(F)F, barrier 46 kcal/mol, ΔE -10 kcal/mol
formonitrile oxide: F.[C-]#[N+]OCOC(F)(F)F, barrier 59 kcal/mol, ΔE 12 kcal/mol
phosphaethene: FPCCOC(F)(F)F, barrier 60 kcal/mol, ΔE -47 kcal/mol
methanethiol: CSCOC(F)(F)F.F, barrier 66 kcal/mol, ΔE -7 kcal/mol
methanol: C=O.CF.OC(F)(F)F, barrier 77 kcal/mol, ΔE 11 kcal/mol